Isomers, calculated energies in kJ/mol (gas phase, no zero-point energy; best shapes found; from a machine-learned potential, ±3 kJ/mol)

CC[C@@]1(Cl)O[C@H](N)S[C@@H]1C < CC[C@](O)(Cl)[C@@H](C)SC=N < CC[C@@](Cl)(OC=N)[C@@H](C)S < C/C=C(\Cl)[C@@H](C)S[C@@H](N)O < CC[C@@]1(Cl)O[C@@H]([S-])[NH2+][C@@H]1C
0, 45, 64, 75, 111